CC#CCCBr with 5 partners: lowest calculated barriers found (electronic energies, gas phase; relative to separate molecules; ±0.7 kcal/mol)

nitrone: CC1=C(CCBr)CN(C)O1, barrier 15.1 kcal/mol, ΔE -46.3 kcal/mol
2-methoxybutadiene: C=C(OC)C(C)C(C)=C=CCBr, barrier 35.9 kcal/mol, ΔE -22.8 kcal/mol
hydrogen chloride: C/C=C(/Cl)CCBr, barrier 38.8 kcal/mol, ΔE -28.3 kcal/mol
acetic acid: C=C=C(CCBr)C(C)(O)O, barrier 43.2 kcal/mol, ΔE 4.1 kcal/mol
hydrogen fluoride: C/C=C(/F)CCBr, barrier 47.9 kcal/mol, ΔE -23.6 kcal/mol